Calculated reactions, lowest barriers found (gas phase, electronic energies; relative to separate molecules; machine-learned potential, ±0.7 kcal/mol)

# CC(P)=C=O.CN(N)CF

| product | barrier (kcal/mol) | reaction energy (kcal/mol) |
|---|---|---|
| CC(P)C(=O)NN(C)CF | 41 | -33 |